Partners for C#C/C=C\C=O: lowest computed barriers found (gas phase, no zero-point energy; relative to separate molecules; machine-learned potential, ±0.6 kcal/mol)

ozone: C#C[C@H]1OOO[C@H]1C=O, barrier 9 kcal/mol, ΔE -46 kcal/mol
dimethylborane: C#CCC(C=O)B(C)C, barrier 9 kcal/mol, ΔE -31 kcal/mol
diazomethane: C#C[C@H]1N=NC[C@H]1C=O, barrier 11 kcal/mol, ΔE -29 kcal/mol
aniline: N[C@@]12C=C[C@@H](C=C1)C(/C=C\C=O)=C2, barrier 38 kcal/mol, ΔE -1 kcal/mol
hydrogen fluoride: C=C(F)/C=C\C=O, barrier 52 kcal/mol, ΔE -26 kcal/mol